Calculated start, saddle point and product (electronic energies, gas phase; machine-learned potential, ±0.5 kcal/mol)

CNC/C(=C/F)CC(C)(O)F → CNC/C(=C/F)CC(C)=O.F (loss of hydrogen fluoride)

Reactant (Å):
C 2.894 0.642 -1.070
N 2.059 -0.488 -0.694
C 0.748 -0.460 -1.333
C -0.149 0.540 -0.661
C -0.578 1.589 -1.352
F -1.364 2.535 -0.808
C -0.482 0.349 0.789
C -1.686 -0.544 1.034
C -2.011 -0.705 2.501
O -1.465 -1.764 0.409
F -2.800 0.045 0.437
H 3.882 0.526 -0.630
H 3.003 0.755 -2.156
H 2.457 1.560 -0.681
H 2.526 -1.351 -0.934
H 0.304 -1.450 -1.237
H 0.814 -0.220 -2.404
H -0.347 1.790 -2.388
H -0.693 1.310 1.258
H 0.378 -0.098 1.286
H -1.173 -1.173 3.014
H -2.896 -1.330 2.614
H -2.213 0.265 2.951
H -2.207 -2.341 0.612

Transition state (Å), 41 kcal/mol above it:
C 2.872 0.620 -1.059
N 2.060 -0.518 -0.657
C 0.751 -0.532 -1.303
C -0.163 0.477 -0.670
C -0.672 1.458 -1.404
F -1.483 2.393 -0.884
C -0.437 0.376 0.798
C -1.414 -0.693 1.188
C -1.860 -0.724 2.609
O -1.513 -1.773 0.475
F -2.991 -0.170 0.337
H 3.860 0.538 -0.612
H 2.983 0.710 -2.147
H 2.413 1.540 -0.697
H 2.544 -1.375 -0.878
H 0.321 -1.525 -1.170
H 0.814 -0.329 -2.382
H -0.491 1.603 -2.458
H -0.770 1.324 1.213
H 0.495 0.095 1.303
H -1.034 -1.136 3.192
H -2.719 -1.378 2.707
H -2.087 0.272 2.976
H -2.482 -1.267 0.082

Product (Å), at -2 kcal/mol:
C 2.756 0.323 -1.083
N 1.833 -0.706 -0.629
C 0.492 -0.542 -1.185
C -0.220 0.600 -0.517
C -0.697 1.597 -1.249
F -1.361 2.628 -0.694
C -0.365 0.564 0.969
C -1.407 -0.415 1.463
C -1.451 -0.639 2.947
O -2.174 -0.998 0.720
F -2.579 -1.174 -1.885
H 3.753 0.106 -0.708
H 2.801 0.412 -2.176
H 2.449 1.289 -0.684
H 2.185 -1.615 -0.892
H -0.062 -1.463 -1.004
H 0.499 -0.375 -2.270
H -0.626 1.677 -2.322
H -0.638 1.545 1.363
H 0.588 0.287 1.426
H -0.522 -1.114 3.262
H -2.295 -1.269 3.207
H -1.516 0.316 3.468
H -2.443 -1.050 -0.968

Changing bonds at start, saddle and product (Å; atoms numbered as listed): C8-F11 1.39, 1.87, 3.63; O10-H24 0.96, 1.16, 1.71; F11-H24 2.47, 1.24, 0.94


C=CN(C)C(C)F → C/C=N\C.C=CF

Reactant (Å):
C 0.789 1.049 -2.184
C 0.437 1.195 -0.899
N 0.465 0.216 0.072
C 0.884 -1.115 -0.295
C -0.310 0.389 1.248
C -1.503 -0.530 1.376
F 0.499 0.165 2.367
H 0.767 1.907 -2.834
H 1.110 0.106 -2.597
H 0.111 2.160 -0.535
H 0.172 -1.607 -0.965
H 1.007 -1.711 0.605
H 1.846 -1.058 -0.800
H -0.616 1.433 1.290
H -2.175 -0.375 0.533
H -1.186 -1.570 1.389
H -2.036 -0.321 2.300

Transition state (Å), 69 kcal/mol above it:
C -0.216 0.551 -1.647
C 0.491 1.218 -0.639
N 1.175 0.628 0.320
C 1.656 -0.718 0.006
C -0.546 0.031 1.546
C -1.565 -0.281 0.645
F 0.076 -0.979 2.168
H -0.798 1.141 -2.343
H 0.142 -0.395 -2.030
H 0.219 2.253 -0.438
H 0.862 -1.429 -0.238
H 2.207 -1.103 0.858
H 2.331 -0.664 -0.850
H -0.448 0.963 2.074
H -1.082 0.014 -0.578
H -1.856 -1.322 0.604
H -2.385 0.426 0.614

Product (Å), at 24 kcal/mol:
C -0.089 0.725 -1.854
C 0.551 1.472 -0.719
N 1.406 1.012 0.104
C 1.818 -0.376 -0.070
C -0.909 -0.613 1.929
C -2.078 -0.773 1.331
F -0.258 -1.650 2.478
H -0.620 1.405 -2.516
H 0.653 0.177 -2.433
H 0.251 2.507 -0.569
H 0.974 -1.043 -0.253
H 2.335 -0.705 0.826
H 2.508 -0.462 -0.911
H -0.361 0.312 2.023
H -0.804 -0.006 -1.469
H -2.551 -1.740 1.271
H -2.566 0.089 0.905

Bond lengths, start to saddle to product (Å; atoms in order): N3-C5 1.42, 2.20, 3.37; C6-H15 1.09, 1.35, 3.17; C1-H15 4.27, 1.48, 1.09


COC(=O)/C=C(/C)O → CC(=O)C=C=O.CO (loss of methanol)

Reactant (Å):
C 0.966 -0.200 0.400
C 0.542 -1.221 -0.376
O -0.639 -1.276 -1.008
C 1.362 -2.439 -0.629
C 0.235 1.021 0.705
O 0.627 1.912 1.416
O -0.989 1.081 0.094
C -1.739 2.267 0.379
H 1.939 -0.269 0.859
H -1.121 -0.458 -0.808
H 0.808 -3.322 -0.315
H 2.305 -2.393 -0.094
H 1.555 -2.535 -1.696
H -1.194 3.145 0.043
H -1.922 2.348 1.447
H -2.671 2.162 -0.165

Transition state (Å), 30 kcal/mol above it:
C 1.141 -0.245 0.603
C 0.591 -1.139 -0.392
O -0.496 -1.027 -0.954
C 1.474 -2.302 -0.771
C 0.651 0.876 1.165
O 0.606 1.853 1.777
O -1.503 0.769 0.579
C -1.954 2.026 0.109
H 2.144 -0.438 0.958
H -1.381 0.146 -0.167
H 0.899 -3.218 -0.656
H 2.382 -2.362 -0.177
H 1.736 -2.209 -1.824
H -1.285 2.443 -0.647
H -1.982 2.704 0.960
H -2.958 1.947 -0.309

Product (Å), at 28 kcal/mol:
C 1.663 -0.106 0.309
C 0.894 -0.934 -0.609
O -0.155 -0.562 -1.119
C 1.462 -2.291 -0.935
C 1.256 1.139 0.555
O 0.934 2.222 0.747
O -1.678 0.572 0.978
C -2.418 1.737 0.672
H 2.560 -0.442 0.800
H -1.357 0.198 0.148
H 0.667 -3.028 -0.860
H 2.291 -2.566 -0.289
H 1.807 -2.276 -1.969
H -1.795 2.509 0.212
H -2.812 2.126 1.606
H -3.256 1.522 0.005

Changing bonds at start, saddle and product (Å; atoms numbered as listed): O3-H10 0.97, 1.67, 1.90; C5-O7 1.37, 2.23, 3.02; O7-H10 1.79, 0.98, 0.96